Isomers, calculated energies in kcal/mol (gas phase, no zero-point energy; best shapes found)

isomer,energy
C=NC(=C)C(=S)SC(F)=S,0.0
C=NC1=C(SC(F)=S)SC1,0.0
CC1(C(=S)SC(F)=S)C=N1,16.1 ± 0.7
FC(=S)SN1CC(=C=S)C1,19.3 ± 0.7
FC(=S)SC(=S)C12CN1C2,25.2 ± 0.7

isomer,energy
CC#CCC(C)=O,0.0
C=C(O)CC#CC,11.5 ± 0.3
C=C=C1CC1(C)O,33.0 ± 0.3